Easiest reactions found, calculated (gas phase, no zero-point energy; products apart; closed-shell steps only)

C[SiH2]C(=O)O
1. C[SiH2]O.[C-]#[O+]; Ea = 35 ± 1 kcal/mol; energy change -15 ± 1 kcal/mol  (loss of carbon monoxide)
2. C[SiH]=C(O)O; Ea = 66 ± 1 kcal/mol; energy change 46 ± 1 kcal/mol  ([1,3] hydrogen shift)
3. C[SiH]=C=O.O; Ea = 72 ± 1 kcal/mol; energy change 43 ± 1 kcal/mol  (loss of water)

CC(=O)N[SiH2]C[SiH3]
1. CC1N[SiH2]C[SiH2]O1; Ea = 40 ± 1 kcal/mol; energy change -19 ± 1 kcal/mol
2. C/C(O)=N\[SiH2]C[SiH3]; Ea = 46 ± 1 kcal/mol; energy change 14 ± 1 kcal/mol  ([1,3] hydrogen shift)
3. C=[SiH2].CC(=O)N[SiH3]; Ea = 65 ± 1 kcal/mol; energy change 57 ± 1 kcal/mol
4. C=C(O)N[SiH2]C[SiH3]; Ea = 70 ± 1 kcal/mol; energy change 25 ± 1 kcal/mol  ([1,3] hydrogen shift)
5. CC=O.N=[SiH]C[SiH3]; Ea = 78 ± 1 kcal/mol; energy change 61 ± 1 kcal/mol  (loss of acetaldehyde)
6. C.O=C=N[SiH2]C[SiH3]; Ea = 86 ± 1 kcal/mol; energy change 7 ± 1 kcal/mol  (loss of methane)

c1coc(C[SiH2]c2ccncc2)c1
1. C1=C[C@H]2[C@@H]3C=C4[SiH2]C[C@@]2(O1)[C@@H]4C=N3; Ea = 52 ± 1 kcal/mol; energy change 31 ± 1 kcal/mol
2. O/C=C\C=C=C[SiH2]c1ccncc1; Ea = 84 ± 1 kcal/mol; energy change 35 ± 1 kcal/mol
3. O=CC=C=CC[SiH2]c1ccncc1; Ea = 88 ± 1 kcal/mol; energy change 30 ± 1 kcal/mol
4. C1=C[C@H]2[C@@H](C=N1)[Si@H]2Cc1ccco1; Ea = 94 ± 1 kcal/mol; energy change 35 ± 1 kcal/mol

[SiH3]COc1ccccc1
1. C[SiH2]Oc1ccccc1; Ea = 61 ± 1 kcal/mol; energy change -47 ± 1 kcal/mol
2. C=[SiH2].O=C1C=CC=CC1; Ea = 67 ± 1 kcal/mol; energy change 47 ± 1 kcal/mol
3. C1=CC2[SiH2]COC2=CC1; Ea = 68 ± 1 kcal/mol; energy change 13 ± 1 kcal/mol
4. C=[SiH2].Oc1ccccc1; Ea = 70 ± 1 kcal/mol; energy change 28 ± 1 kcal/mol
5. C1=CC2C=C(C1)OC[SiH2]2; Ea = 77 ± 1 kcal/mol; energy change 53 ± 1 kcal/mol
6. O=C[SiH3].c1ccccc1; Ea = 85 ± 2 kcal/mol; energy change 14 ± 1 kcal/mol
7. C1O[SiH2]1.c1ccccc1; Ea = 86 ± 1 kcal/mol; energy change 6 ± 1 kcal/mol
8. [SiH3]COC1=CC=C=CC1; Ea = 111 ± 1 kcal/mol; energy change 75 ± 1 kcal/mol